Computed activation energies (gas phase, electronic energies; relative to separate molecules; closed-shell steps only; from a machine-learned potential)

reaction, barrier (kcal/mol)
C=CC(O)C(=C)O -> C/C=C\O.C=C=O | 44 ± 1
C=CC(O)C(=C)O -> C/C=C/O.C=C=O | 45 ± 1
C=CC(O)C(=C)O -> O[C@H]1[C@H]2CC[C@@]12O | 61 ± 1
C=CC(O)C(=C)O -> O=C1CCCC1O | 65 ± 2
C=CC(O)C(=C)O -> C=C(O)C1(O)CC1 | 66 ± 1
C=CC(O)C(=C)O -> C#CO.C/C=C/O | 79 ± 1
NSSC12CCCC=C1N2 -> NSSC1=NC=CCCC1 | 57 ± 1
NSSC12CCCC=C1N2 -> NSSC1=CCCC=C1N | 62 ± 1
CCCC(C)/N=C/S -> CCCC(C)NC=S | 28 ± 1
CCCC(C)/N=C/S -> C/C=N/CS.C=CC | 61 ± 1
CCCC(C)/N=C/S -> CCCC(C)N=C=S.[H][H] | 77 ± 1
CO/N=C/[BH-](C)[S+]1CC(=O)C1C -> CB/N=C\OC.CC1SCC1=O | 59 ± 1
N[C@H](O)S[C@H](F)C1=CNC1 -> FC(S)C1=CNC1.NC=O | 27 ± 1
N[C@H](O)S[C@H](F)C1=CNC1 -> C=C(C=N)[C@@H](F)S[C@H](N)O | 30 ± 1
N[C@H](O)S[C@H](F)C1=CNC1 -> FC=C1CNC1.NC(O)=S | 44 ± 1
N[C@H](O)S[C@H](F)C1=CNC1 -> N=CSC(F)C1=CNC1.O | 56 ± 1
N[C@H](O)S[C@H](F)C1=CNC1 -> N[C@@H]1OC2(CNC2)[C@@H](F)S1 | 59 ± 1
CCC#COC.CN(C)C(N)S -> CCC#COC.CN(C)[C]N.S | 63 ± 1